Calculated start, saddle point and product (electronic energies, gas phase; ±0.6 kcal/mol)

COC(F)C(=O)NS → COC(F)/C(O)=N\S ([1,3] hydrogen shift)

14
reactant, positions in Å
C 0.030 -2.043 -0.760
O -0.266 -0.672 -0.517
C 0.798 0.020 -0.011
F 1.096 -0.396 1.275
C 0.474 1.510 -0.023
O 1.129 2.260 -0.713
N -0.568 1.966 0.738
S -1.577 1.099 1.778
H 0.185 -2.574 0.176
H -0.827 -2.456 -1.282
H 0.919 -2.136 -1.387
H 1.706 -0.127 -0.599
H -0.716 2.960 0.657
H -2.499 0.718 0.882

14
transition state, 45 kcal/mol above the reactant
C 0.307 -2.091 -0.995
O -0.202 -0.808 -0.640
C 0.685 -0.066 0.080
F 0.816 -0.547 1.366
C 0.170 1.350 0.123
O 0.652 2.248 -0.653
N -0.751 1.917 0.859
S -1.654 1.235 2.128
H 0.403 -2.722 -0.113
H -0.406 -2.524 -1.685
H 1.278 -1.989 -1.484
H 1.687 -0.075 -0.357
H -0.254 2.876 0.060
H -2.847 1.326 1.524

14
product, 9 kcal/mol relative to the reactant
C 0.449 -2.114 -0.848
O -0.166 -0.847 -0.630
C 0.614 0.002 0.101
F 0.722 -0.440 1.407
C -0.050 1.361 0.098
O 0.576 2.186 -0.773
N -1.052 1.772 0.750
S -1.872 0.766 1.845
H 0.572 -2.649 0.090
H -0.213 -2.667 -1.504
H 1.421 -1.985 -1.330
H 1.633 0.068 -0.287
H 0.089 3.018 -0.764
H -2.839 1.660 2.063

Changing bonds at start, saddle and product (Å; atoms numbered as listed): N7–H13 1.01, 1.34, 2.27; O6–H13 2.40, 1.31, 0.96


CC(C)(CC(=S)Cl)N=N → CC1(C)CC([S-])(Cl)[NH+]=N1 (ring closure (ring of 5))

18
reactant, positions in Å
C 1.437 -1.074 -0.524
C 0.215 -0.313 -0.017
C 0.428 0.171 1.406
C -0.069 0.832 -1.017
C -1.198 1.734 -0.606
S -2.755 1.486 -0.907
Cl -0.660 3.137 0.290
N -0.913 -1.263 -0.178
N -1.507 -1.527 0.879
H 2.310 -0.423 -0.513
H 1.634 -1.929 0.122
H 1.273 -1.436 -1.537
H 1.249 0.886 1.425
H -0.461 0.648 1.809
H 0.675 -0.669 2.051
H 0.843 1.418 -1.131
H -0.332 0.377 -1.971
H -2.245 -2.197 0.630

18
transition state, 11 kcal/mol above the reactant
C 1.288 -1.200 -0.861
C 0.389 -0.357 0.025
C 1.118 0.061 1.300
C -0.215 0.830 -0.754
C -1.628 1.177 -0.316
S -2.911 1.205 -1.357
Cl -1.638 2.293 1.088
N -0.752 -1.217 0.456
N -1.733 -0.500 0.625
H 2.112 -0.591 -1.232
H 1.697 -2.037 -0.301
H 0.733 -1.586 -1.715
H 2.012 0.622 1.032
H 0.484 0.690 1.922
H 1.418 -0.818 1.867
H 0.416 1.709 -0.641
H -0.271 0.570 -1.809
H -2.598 -0.990 0.881

18
product, 3 kcal/mol relative to the reactant
C 0.703 -1.229 -1.056
C 0.437 -0.294 0.122
C 1.631 -0.221 1.056
C -0.073 1.092 -0.322
C -1.594 0.992 -0.197
S -2.565 0.470 -1.542
Cl -2.257 2.389 0.772
N -0.693 -0.914 0.860
N -1.691 -0.184 0.699
H 1.560 -0.853 -1.613
H 0.927 -2.232 -0.701
H -0.160 -1.259 -1.719
H 2.473 0.223 0.526
H 1.409 0.394 1.927
H 1.918 -1.217 1.390
H 0.308 1.866 0.341
H 0.201 1.319 -1.347
H -2.612 -0.487 1.014

Bond lengths, start to saddle to product (Å; atoms in order): C5–N9 3.60, 1.93, 1.48


O=C/C=C\c1ccco1 → C1=COC2C=COC2=C1 (ring closure (ring of 6))

15
reactant, positions in Å
C -0.282 -0.966 -0.962
C -1.565 -0.788 -1.355
C -2.520 0.224 -0.911
O -2.314 1.100 -0.093
C 0.537 -0.263 -0.017
C 0.419 0.793 0.849
C 1.675 0.927 1.499
C 2.474 -0.048 0.989
O 1.811 -0.781 0.072
H 0.252 -1.786 -1.430
H -1.948 -1.476 -2.096
H -3.510 0.151 -1.392
H -0.469 1.381 0.982
H 1.949 1.650 2.246
H 3.494 -0.330 1.169

15
transition state, 32 kcal/mol above the reactant
C -0.081 -0.825 -1.434
C -1.448 -0.457 -1.482
C -2.052 -0.024 -0.301
O -1.504 0.537 0.709
C 0.693 -0.250 -0.472
C 0.280 0.880 0.294
C 1.189 0.895 1.417
C 2.031 -0.147 1.241
O 1.787 -0.864 0.121
H 0.279 -1.670 -2.007
H -2.093 -0.882 -2.234
H -3.096 -0.300 -0.153
H -0.070 1.777 -0.193
H 1.225 1.611 2.216
H 2.865 -0.488 1.830

15
product, 16 kcal/mol relative to the reactant
C -0.084 -0.987 -1.386
C -1.474 -0.542 -1.436
C -2.004 0.080 -0.367
O -1.268 0.451 0.724
C 0.652 -0.387 -0.452
C 0.082 0.741 0.358
C 1.048 0.774 1.497
C 2.052 -0.050 1.194
O 1.895 -0.748 0.015
H 0.262 -1.826 -1.969
H -2.121 -0.819 -2.253
H -3.059 0.266 -0.238
H 0.060 1.681 -0.211
H 0.995 1.419 2.356
H 2.969 -0.263 1.717

Changing bonds at start, saddle and product (Å; atoms numbered as listed): O4–C6 2.91, 1.86, 1.43